Calculated reactions (electronic energies, gas phase; from a machine-learned potential, ±0.03 eV)

reactant: CC1=NC(=[S:1])CN[CH2:2]1
product: CC1=[CH:2]NCC([SH:1])=N1
bonds: broken C2-H3; formed S1-H3
barrier: 2.10 eV

reactant: CC1=N[C:1](=[S:2])C[NH:3]C1
product: CC1=N[C:1]2([SH:2])C[N:3]2C1
bonds: broken N3-H4; formed C1-N3, S2-H4
barrier: 2.14 eV

reactant: C[C:1]1=NC(=S)[CH2:2]NC1
product: C[CH:1]1C[NH+]=[CH:2]C([S-])=N1
bonds: broken C2-H3; formed C1-H3
barrier: 2.56 eV

reactant: S=C1CNCC([CH3:1])=[N:2]1
product: S=C1CNCC(=[CH2:1])[NH:2]1
bonds: broken C1-H3; formed N2-H3
barrier: 2.88 eV

reactant: CCOC(=S)C[C:1](C)(N)[Br:2]
product: CCOC(=S)C[C:1](C)=[NH2+].[Br-:2]
bonds: broken C1-Br2
barrier: 0.83 eV

reactant: CCOC(=[S:1])[CH2:2][C:3](C)(Br)[NH2:4]
product: CCOC([SH:1])=[CH2:2].C[C:3](Br)=[NH:4]
bonds: broken C2-C3, N4-H5; formed S1-H5
barrier: 2.13 eV

reactant: CCOC(=[S:1])[CH2:2]C(C)(N)Br
product: CCO/C([SH:1])=[CH:2]/C(C)(N)Br
bonds: broken C2-H3; formed S1-H3
barrier: 2.99 eV